Calculated reactions, lowest barriers found (gas phase, electronic energies; reactants and products apart; closed-shell steps only; machine-learned potential)

{
 "reactant": "C#CC/C=C/C=N\\C(=C)C",
 "reactions_kj_mol": [
  {
   "product": "C#CCC1C=CN=C(C)C1",
   "barrier": 125,
   "reaction_energy": -89,
   "error": 3,
   "type": "ring closure (ring of 6)"
  },
  {
   "product": "C=C(C)/N=C\\C1C=CC=C1",
   "barrier": 297,
   "reaction_energy": -125,
   "error": 3
  }
 ]
}
{
 "reactant": "N=C1CCN(O)C1",
 "reactions_kj_mol": [
  {
   "product": "[NH2+]=C1CCN([O-])C1",
   "barrier": 159,
   "reaction_energy": 156,
   "error": 2,
   "type": "[1,5] hydrogen shift"
  },
  {
   "product": "N=C1CC=NC1.O",
   "barrier": 249,
   "reaction_energy": -107,
   "error": 2,
   "type": "loss of water"
  },
  {
   "product": "NC1=CN(O)CC1",
   "barrier": 321,
   "reaction_energy": 10,
   "error": 2,
   "type": "[1,3] hydrogen shift"
  },
  {
   "product": "N=C1CNC(O)C1",
   "barrier": 346,
   "reaction_energy": -147,
   "error": 2
  }
 ]
}
{
 "reactant": "CO[C@@H](CF)O[C@H](C)SC",
 "reactions_kj_mol": [
  {
   "product": "C=CSC.COC(O)CF",
   "barrier": 259,
   "reaction_energy": 62,
   "error": 3
  },
  {
   "product": "C[CH-][S+](C)OC(CF)OC",
   "barrier": 295,
   "reaction_energy": 167,
   "error": 3,
   "type": "[1,2] shift of a group"
  },
  {
   "product": "CO.CSC(C)O/C=C/F",
   "barrier": 303,
   "reaction_energy": 114,
   "error": 3,
   "type": "loss of methanol"
  },
  {
   "product": "C=C(OC)OC(C)SC.F",
   "barrier": 303,
   "reaction_energy": 31,
   "error": 3,
   "type": "loss of hydrogen fluoride"
  },
  {
   "product": "COC(CF)OSC(C)C",
   "barrier": 364,
   "reaction_energy": 25,
   "error": 3
  }
 ]
}
{
 "reactant": "CCCC1C=N1",
 "reactions_kj_mol": [
  {
   "product": "CCCCC#N",
   "barrier": 179,
   "reaction_energy": -189,
   "error": 9
  },
  {
   "product": "C=CCC1CN1",
   "barrier": 204,
   "reaction_energy": -25,
   "error": 2
  },
  {
   "product": "[CH]/N=C\\CCC",
   "barrier": 229,
   "reaction_energy": 41,
   "error": 2,
   "type": "ring opening"
  },
  {
   "product": "C1=CN1.C=CC",
   "barrier": 301,
   "reaction_energy": 248,
   "error": 2,
   "type": "loss of propene"
  }
 ]
}
{
 "reactant": "CCC(C)(C)SC(=S)CO",
 "reactions_kj_mol": [
  {
   "product": "CC=C(C)C.OCC(=S)S",
   "barrier": 178,
   "reaction_energy": 102,
   "error": 3
  },
  {
   "product": "C=C(C)CC.OCC(=S)S",
   "barrier": 184,
   "reaction_energy": 107,
   "error": 3
  },
  {
   "product": "CC(C)C(C)SC(=S)CO",
   "barrier": 274,
   "reaction_energy": -7,
   "error": 3
  },
  {
   "product": "CCC(C)(C)[SH+]C(=S)C[O-]",
   "barrier": 283,
   "reaction_energy": 272,
   "error": 3,
   "type": "[1,4] hydrogen shift"
  },
  {
   "product": "C=O.CCC(C)(C)SC=S",
   "barrier": 398,
   "reaction_energy": 100,
   "error": 3,
   "type": "loss of formaldehyde"
  }
 ]
}
{
 "reactant": "COC/C=C\\C=N",
 "reactions_kj_mol": [
  {
   "product": "CO/C=C/C=C\\N",
   "barrier": 118,
   "reaction_energy": -24,
   "error": 2,
   "type": "[1,5] hydrogen shift"
  },
  {
   "product": "C=CCC=N.C=O",
   "barrier": 213,
   "reaction_energy": 45,
   "error": 2,
   "type": "loss of formaldehyde"
  },
  {
   "product": "COC1CC=CN1",
   "barrier": 234,
   "reaction_energy": -59,
   "error": 2
  },
  {
   "product": "COCC=C=CN",
   "barrier": 289,
   "reaction_energy": 68,
   "error": 2,
   "type": "[1,3] hydrogen shift"
  },
  {
   "product": "C=C/C=C\\NOC",
   "barrier": 333,
   "reaction_energy": 138,
   "error": 2,
   "type": "[1,5] shift of a group"
  }
 ]
}
{
 "reactant": "C=C1C=CC1F.O=C1C2CCN12",
 "reactions_kj_mol": [
  {
   "product": "F[C@@H]1[C@H]2[C@@H]3O[C@@]4(C[C@@]213)[C@H]1CCN14",
   "barrier": 149,
   "reaction_energy": -43,
   "error": 4
  }
 ]
}
{
 "reactant": "C=C=C1C(=C)OC(=O)CC1C",
 "reactions_kj_mol": [
  {
   "product": "C=C1CC2=C1C(C)CC(=O)O2",
   "barrier": 151,
   "reaction_energy": -13,
   "error": 2,
   "type": "ring closure (ring of 4)"
  },
  {
   "product": "C#CC1=C(C)OC(=O)CC1C",
   "barrier": 198,
   "reaction_energy": -24,
   "error": 2,
   "type": "[1,5] hydrogen shift"
  },
  {
   "product": "C=CCC(=O)OC(=C)C#CC",
   "barrier": 253,
   "reaction_energy": 89,
   "error": 2
  },
  {
   "product": "C=C=C(C(C)=O)C(C)C=C=O",
   "barrier": 294,
   "reaction_energy": 60,
   "error": 2
  },
  {
   "product": "C=C[C@@]12C(=C)OC(=O)[C@@H]1[C@H]2C",
   "barrier": 333,
   "reaction_energy": -29,
   "error": 9
  },
  {
   "product": "C=C[C@@]12C(=C)OC(=O)[C@@H]1[C@@H]2C",
   "barrier": 337,
   "reaction_energy": -34,
   "error": 9
  },
  {
   "product": "C=C1C2=C(C)CC(=O)OC12C",
   "barrier": 355,
   "reaction_energy": 94,
   "error": 9
  }
 ]
}